Isomers, calculated energies in kJ/mol (electronic energies, gas phase; best shapes found; ±2 kJ/mol)

C=C(/N=C/OC)OC < CO/C(C)=N/C1CO1 < COC1=NC(OC)C1
0, 20, 26

C/N=C(\S)C(N)CN < CN/C(S)=C(/N)CN < CN[C@@]1(S)NC[C@H]1N < CN[C@@]1(S)N[C@@H]1CN
0, 21, 72, 98

COC(N)OC(C)=O < COCNOC(C)=O < C=C(O)ONCOC
0, 183, 285

C=C1CCBN1CC < C#CN(BCC)CC < CC[N+]1=C2C[B-]21CC < C=C=[N+](/[BH-]=C/C)CC
0, 168, 241, 308

C/C=N/COC=O < C[C@@H]1[C@H]2OCN1O2 < CC1=CON1CO < CC1[C]OCN1O
0, 257, 266, 353

CC/C=C(\C)OC=O < C/C=C/C(C)=C/OO < CC/C=C(\C)C1OO1
0, 308, 325